Retro-[2+2] cycloaddition: 6 computed examples (gas phase, no zero-point energy; closed-shell steps only; machine-learned potential)

(barrier; kcal/mol)
CC(=O)C1(C)COC1=O → C=C(C)C(C)=O.O=C=O: 39.4 ± 0.4
CCC1(N(C)C)CN(C)O1 → C=C(CC)N(C)C.CN=O: 40.4 ± 0.7
SCCC1CCP1 → C=CCCS.C=P: 70.7 ± 2.1
C=C(C)C1=CCC1 → C#CC(=C)C.C=C: 80.7 ± 2.0
C1=C(c2ccncc2)CC1 → C#Cc1ccncc1.C=C: 81.8 ± 2.1
FC(F)(F)OC1=CCC1 → C#COC(F)(F)F.C=C: 84.5 ± 2.1